Isomers by computed energy, kcal/mol (gas phase, electronic energies; best shapes found; ±0.5 kcal/mol)

isomer,energy
CC1(S)CNC1=S,0
S[C@]12CN[C@@]1(S)C2,31
[S-][C@]12C[C@@]1(S)C[NH2+]2,46
S=C1C[C-]([SH2+])CN1,49

isomer,energy
CC[C@]1(F)OC[C@@H](O)[C@@H]1C,0
CC[C@](F)(OC)[C@@H](C)C=O,13
CCC(F)(OC)/C(C)=C/O,20

isomer,energy
C=CN(CC=N)C(C)=O,0
CC1CC=NCC(=N)O1,4
C=CN1CC(=N)OC1C,4
C=CN(CC#N)C(C)O,9
C=COC(=N)C/N=C/C,17
C=CN(C=C=N)C(C)O,37

isomer,energy
C[C@H]1[C@@H]2CCO[C@@]1(Cl)SN2,0
C[C@H]1C[C@@H]2CO[C@@]1(Cl)SN2,3
C[C@H]1C=CCO[C@@]1(Cl)SN,6

isomer,energy
N=C(O)C(=N)CO,0
N=C([O-])C(=[NH2+])CO,12
N/C(CO)=C1/NO1,74

isomer,energy
CC1=C2CC=CC(CC1)S2,0
C=C1CC/C=C\CCC1=S,3
C[C@]12CC[C@@H]3S[C@]14C[C@@H]4[C@@H]32,43

isomer,energy
O=C1OC/C1=N\O,0
COC([O-])=C=[N+]=O,9
CO[N+](=O)C#C[O-],65

isomer,energy
NC(=O)C/C=C\S,0
NC(=O)/C=C/CS,0
N=C(O)/C=C/CS,12
N/C(O)=C/C=C/S,19
N/C(O)=C/C1CS1,20

isomer,energy
NC1(F)C=CCC1,0
CC/C=C/C(=N)F,7
N=C(F)CC1CC1,17
C=C/C=C\C(N)F,19
N/C(F)=C/C1CC1,28
[NH3+]/C(F)=[C-]/C1CC1,98

isomer,energy
ONC(O)C1=CC(=S)C=C1,0
O[C@H]1NO[C@H]2C1=C[C@H]1S[C@H]12,3
O[C@H]1NO[C@@H]2C(=S)CC=C21,4
OC1=C2[C@@H]3C[C@]3(S)[C@H]2ON1,42